Loss of hydrogen chloride, calculated (electronic energies, gas phase; products apart; closed-shell steps only; machine-learned potential, ±0.03 eV)

barrier, reaction energy in eV
C=C[C@@]1(O)OC[C@H](Cl)C1=O → C=CC1(O)OC=CC1=O.Cl: 2.69, 0.28
CC(S)(Cl)C=N → C=C(S)C=N.Cl: 2.11, 0.65
CC1(Cl)NCNC1=O → CC1=NCNC1=O.Cl: 0.95, 0.32
NCCN1O[C@@H](Cl)[C@@H]1O → Cl.NCCN1OC=C1O: 2.23, 1.24
C=C(C)C(C)(Cl)/C=C/C → C=C/C=C(\C)C(=C)C.Cl: 1.94, 0.52
CCC[C@@](O)(F)[C@@H](C)Cl → C=CC(O)(F)CCC.Cl: 2.87, 0.96
C[Si](C)(Cl)CC1CCC1 → C[Si](C)=CC1CCC1.Cl: 3.47, 3.47
CC/C=C(\F)C(CC)CCl → C=C(CC)/C(F)=C/CC.Cl: 2.65, 0.65
C[Si](C)(Cl)CC1CCC1 → C=[Si](C)CC1CCC1.Cl: 3.52, 3.51
C=C1OC[C@@H](C[C@@](F)(Cl)Br)O1 → C=C1OCC(/C=C(\F)Br)O1.Cl: 2.80, 0.85